[1,4] hydrogen shift: 12 computed examples (gas phase, electronic energies; closed-shell steps only; from a machine-learned potential)

barrier, reaction energy in kJ/mol
- CSC1=C=C(C)C=N1 → C=[S+][c-]1cc(C)cn1: 56 ± 9, -177 ± 9
- NN=C=C(C(=O)P)/C(O)=N/O → [NH2+]=N/C=C(C([O-])=P)\C(O)=N\O: 141 ± 9, 95 ± 9
- CCC(=C=NCN)NS → CC/C([C]NCN)=N\S: 174 ± 3, 50 ± 3
- C=C1SC(=O)[C@@H](C)[C@@H]1S → CC1=[S+]C(=O)[C@@H](C)[C@@H]1[S-]: 188 ± 3, 165 ± 9
- C=CCSC(=C)/C=C/C → C=C/C=[S+]/[C-](C)/C=C/C: 198 ± 3, 84 ± 3
- C[BH2-]N=[N+]=NCB(O)O → C[BH2-]NN=[N+]=CB(O)O: 198 ± 3, -35 ± 3
- C=C=NC(=C=S)CNO → C=C[N-]/C(C#[S+])=C/NO: 244 ± 9, 95 ± 9
- CCC(/N=C/SCCl)=C(/C)N → C/C=C(\[N-]CSCCl)C(C)=[NH2+]: 244 ± 3, 135 ± 3
- C/C(CC(C)O)=N\S → C=C(CC(C)O)N=[SH2]: 260 ± 2, 215 ± 2
- C=C1SC=CCC1=S → Cc1[s+]cccc1[S-]: 296 ± 2, -31 ± 2
- C=C1N=NCN1C → C=C1[N-]NC[N+]1=C: 330 ± 9, 203 ± 9
- C=C1OC[C@@H]2CN[C@]12C → CC1=[O+][CH-][C@@H]2CN[C@]12C: 367 ± 3, 199 ± 9